Computed reactions and their energies (gas phase, electronic energies; products apart; closed-shell steps only; ±0.6 kcal/mol)

reactant: C[N:4]1C(=[CH2:1])[C@@H](Cl)C[C@H:2]1[CH3:3]
product: C/[N:4]=C(/C(Cl)C[CH:2]=[CH2:3])[CH3:1]
bonds: broken C2–N4, C3–H5; formed C1–H5
reaction energy: 14 kcal/mol

reactant: CN1C(=[CH2:1])[C@H:2]([Cl:3])[CH2:4][C@@H:5]1C
product: Cn1c([CH3:1])[cH:2][cH:4][c:5]1C.[ClH:3]
bonds: broken C2–Cl3, C4–H6, C5–H7; formed C1–H7, Cl3–H6
reaction energy: -6 kcal/mol

reactant: C=C1N(C)[C@@H](C)[CH2:3][C@H:1]1[Cl:2]
product: C=C1N(C)C(C)[CH:3]=[CH:1]1.[ClH:2]
bonds: broken C1–Cl2, C3–H4; formed Cl2–H4
reaction energy: 14 kcal/mol

reactant: C[C@@H]1N(C)[C:2](=[CH2:1])[C@H:3]([Cl:4])[CH2:5]1
product: C[C@@H]1N(C)[C@:2]([CH3:1])([Cl:4])[CH:3]=[CH:5]1
bonds: broken C3–Cl4, C5–H6; formed C1–H6, C2–Cl4
reaction energy: -1 kcal/mol